Ring closure (ring of 5): 6 computed examples (electronic energies, gas phase; machine-learned potential)

(barrier, reaction energy; kJ/mol)
- N=C1CN1C=C=O → [O-]C1=C[N+]2=C(C2)N1: 38 ± 2, -16 ± 2
- CC=C=N/C(C)=N\N → C/C=C1/[N-]C(C)=N[NH2+]1: 48 ± 2, -14 ± 2
- C#CC/C=C(\N)[O-] → [CH-]=C1CC=C([O-])[NH2+]1: 117 ± 2, +102 ± 2
- CC(C=N)O[C]C1=CC1 → CC1[CH-][NH+]=C(C2=CC2)O1: 139 ± 3, -122 ± 3
- C=COC#CN=C(C)C → CC(C)=NC1=[C-][O+]=CC1: 169 ± 3, +75 ± 3
- C#CS/C(C=O)=C/O → [O-]/C=C1\[S+]=C=CC1O: 227 ± 2, +165 ± 9